Calculated reaction energies (gas phase, electronic energies; products apart; closed-shell steps only; machine-learned potential, ±0.6 kcal/mol)

{
  "reactant": "CCC(=C(F)F)N(C)C",
  "reactions_kcal_mol": [
    {
      "product": "C/C=C(\\[C-](F)F)[NH+](C)C",
      "reaction_energy": 55.5,
      "type": "[1,3] hydrogen shift"
    },
    {
      "product": "CC/C(=N\\C)C(C)(F)F",
      "reaction_energy": -25.5,
      "type": "[1,3] shift of a group"
    }
  ]
}
{
  "reactant": "C/C(O)=C(\\C)C#COCO",
  "reactions_kcal_mol": [
    {
      "product": "C/C(O)=C(\\C)C=C=O.C=O",
      "reaction_energy": -9.2,
      "type": "loss of formaldehyde"
    },
    {
      "product": "CC(=O)C(C)=C=COCO",
      "reaction_energy": -10.3,
      "type": "[1,5] hydrogen shift"
    },
    {
      "product": "C/C(O)=C(\\C)C#CO.C=O",
      "reaction_energy": 16.9,
      "type": "loss of formaldehyde"
    },
    {
      "product": "C=C(/C=C/OCO)C(C)=O",
      "reaction_energy": -25.8
    }
  ]
}
{
  "reactant": "O=C1NOCC(=S)C1=S",
  "reactions_kcal_mol": [
    {
      "product": "OC1=NOCC(=S)C1=S",
      "reaction_energy": 3.9,
      "type": "[1,3] hydrogen shift"
    },
    {
      "product": "O=c1[nH]occ(S)c1=S",
      "reaction_energy": -10.2,
      "type": "[1,3] hydrogen shift"
    },
    {
      "product": "N=C(O)C(=S)C(=S)C=O",
      "reaction_energy": -28.2
    }
  ]
}